Loss of water, calculated (electronic energies, gas phase; products apart; closed-shell steps only)

(reaction energy; kcal/mol)
- CCCC/C=C(/C)NO → CCC/C=C/C(C)=N.O: -29.6 ± 0.6
- OC/N=C1/CN=CSC1 → C=NC1=CSC=NC1.O: +11.0 ± 0.6
- CCC(O)(C#CP)SC → CCC(=C=C=P)SC.O: +8.2 ± 0.6
- C=NC(=S)C(C)(N)O → C=NC(=S)C(C)=N.O: +13.2 ± 0.6
- C[C@H](SC(=S)Cl)[C@](C)(N)O → CC(=N)C(C)SC(=S)Cl.O: +12.5 ± 0.7
- CC(C)(N)CC(N)(O)Cl → CC(C)(N)CC(=N)Cl.O: +12.7 ± 0.6
- OCC1C=C(F)CCS1 → C=C1C=C(F)CCS1.O: +5.3 ± 0.6
- C[C@H](Br)[C@@H](O)[SiH2]CCl → C/C(Br)=C\[SiH2]CCl.O: +10.3 ± 0.6
- CC1(C)[C@H](CO)CC[C@@H]1Br → C=C1CCC(Br)C1(C)C.O: +9.7 ± 0.7
- CC(C)=C1[C@H](O)OC[C@]1(C)O → CC1=COC(O)C1=C(C)C.O: +8.7 ± 0.5
- C/C(=C\N)C(O)(F)CS → CC(=C\N)/C(F)=C\S.O: +23.4 ± 0.6
- CCC(O)(C#CCl)CCl → C/C=C(/C#CCl)CCl.O: +12.1 ± 0.6
- CNC[C@]1([C@@](N)(O)F)C[C@H]1O → CNCC1(C(N)(O)F)C=C1.O: +39.1 ± 0.8
- CC(=O)/C(O)=C\C(C)C → CC(=O)C#CC(C)C.O: +26.7 ± 0.4
- C=C(O)C#CNN → C#CC#CNN.O: +26.3 ± 0.5